Easiest reactions found, calculated (electronic energies, gas phase; reactants and products apart; closed-shell steps only)

From C1=CCC=NN=1.C1=COC=CN=1

| product | barrier (kJ/mol) | reaction energy (kJ/mol) |
|---|---|---|
| C1=CCC(C2=COC=C[N-]2)N=[N+]=1 | -10 ± 4 | -195 ± 9 |

From CCC[C@@H]1C[C@@H](C)S1

| product | barrier (kJ/mol) | reaction energy (kJ/mol) |
|---|---|---|
| C=CCCC.CC=S | 244 ± 9 | 117 ± 2 |
| C=CCC(S)CCC | 260 ± 9 | 25 ± 2 |

From CC(C)/C(O)=C/[SiH2]N

| product | barrier (kJ/mol) | reaction energy (kJ/mol) |
|---|---|---|
| CC(C)C(=O)C[SiH2]N | 183 ± 2 | -25 ± 2 |
| C=C(O)C(C)C.N=[SiH2] | 302 ± 3 | 250 ± 2 |
| CCC.N[SiH2]C=C=O | 381 ± 2 | 63 ± 2 |

From C=C[C@@H](C)[C@H](CCl)C(C)C

| product | barrier (kJ/mol) | reaction energy (kJ/mol) |
|---|---|---|
| C=CC(C)C(=C)C(C)C.Cl | 235 ± 3 | 68 ± 3 |
| C/C=C/C.CC(C)/C=C\Cl | 265 ± 3 | 80 ± 3 |
| C[C@@H]1CCC(C)(C)[C@H]1CCl | 420 ± 3 | -84 ± 3 |
| C[C@@H]1CCC[C@H](C)[C@H]1CCl | 426 ± 3 | -104 ± 3 |

From CC1CC(=N)S1.S=COC1CO1

| product | barrier (kJ/mol) | reaction energy (kJ/mol) |
|---|---|---|
| C[C@@H]1CC(=N)OC[C@H](OC=S)S1 | 208 ± 4 | -166 ± 4 |
| C[C@@H](CC#[NH+])S[C@@H](C[O-])OC=S | 431 ± 9 | 250 ± 9 |

From C=C(CCC)/N=C/C

| product | barrier (kJ/mol) | reaction energy (kJ/mol) |
|---|---|---|
| C=C.C=C(C)/N=C/C | 247 ± 2 | 108 ± 2 |
| C=C/N=C(\C)CCC | 269 ± 2 | 4 ± 2 |
| C=C=NCC.C=CC | 270 ± 2 | 151 ± 2 |
| C=CNC(=C)CCC | 286 ± 2 | 16 ± 2 |